Computed reactant, transition state and product (gas phase, no zero-point energy; machine-learned potential, ±0.03 eV)

C=CN(C)C(C)(Br)C#CBr → Br.C=CN(C)C(=C)C#CBr (loss of hydrogen bromide)

Reactant (Å):
C 0.64 -1.01 2.54
C 0.86 -0.37 1.38
N -0.12 0.03 0.47
C -1.48 -0.36 0.79
C 0.22 0.07 -0.90
C 1.62 0.59 -1.20
Br 0.20 -1.84 -1.71
C -0.77 0.80 -1.68
C -1.53 1.44 -2.35
Br -2.70 2.36 -3.35
H 1.47 -1.21 3.19
H -0.34 -1.33 2.86
H 1.87 -0.09 1.12
H -2.15 0.07 0.06
H -1.59 -1.45 0.79
H -1.73 0.02 1.78
H 1.75 1.57 -0.74
H 2.39 -0.09 -0.85
H 1.72 0.69 -2.28

Transition state (Å), 0.90 eV above it:
C 0.35 -1.03 2.55
C 0.71 -0.52 1.37
N -0.19 0.04 0.45
C -1.61 -0.08 0.75
C 0.25 0.62 -0.68
C 1.60 0.64 -1.09
Br 1.83 -2.38 -1.54
C -0.72 1.09 -1.61
C -1.47 1.53 -2.46
Br -2.59 2.16 -3.69
H 1.12 -1.46 3.18
H -0.66 -1.05 2.91
H 1.73 -0.56 1.04
H -2.19 0.34 -0.06
H -1.85 -1.14 0.86
H -1.83 0.44 1.68
H 2.37 0.68 -0.34
H 1.71 -0.65 -1.43
H 1.79 1.22 -1.98

Product (Å), at 0.58 eV:
C 0.41 -1.03 2.57
C 0.68 -0.67 1.31
N -0.21 -0.07 0.43
C -1.59 0.06 0.86
C 0.27 0.68 -0.63
C 1.55 1.08 -0.78
Br 1.69 -2.42 -2.19
C -0.67 0.98 -1.67
C -1.43 1.23 -2.58
Br -2.55 1.60 -3.92
H 1.17 -1.55 3.14
H -0.53 -0.84 3.05
H 1.65 -0.88 0.88
H -2.20 0.39 0.03
H -1.95 -0.91 1.21
H -1.68 0.78 1.68
H 2.29 0.93 -0.00
H 1.61 -1.06 -1.78
H 1.84 1.58 -1.68

Changing bonds at start, saddle and product (Å; atoms numbered as listed): C5-Br7 2.08, 3.50, 3.75; C6-H18 1.08, 1.33, 2.36; Br7-H18 2.93, 1.74, 1.43